Computed reactions and their energies (gas phase, electronic energies; relative to separate molecules; products apart, ions in contact)

reaction, reaction energy (kcal/mol)
C=C(ON)C1=CCO1>>C=CC(=O)C(=C)ON,-24.8 ± 0.6
C=C(ON)C1=CCO1>>C=C(ON)[C-]1CC=[O+]1,42.9 ± 2.1
C=C(ON)C1=CCO1>>C/C(ON)=C1\C=CO1,4.4 ± 0.6
CC#CC1(N)C=NO1>>CC#C/C(N)=C\N=O,-6.5 ± 0.6
CC#CC1(N)C=NO1>>CC#C/C(N)=C/N=O,-10.6 ± 0.6
CC#CC1(N)C=NO1>>C#N.CC#CC(N)=O,-53.6 ± 0.6
CCC(C)(CC)OC=N>>C/C=C(\C)CC.NC=O,3.8 ± 0.6
CCC(C)(CC)OC=N>>C/C=C(/C)CC.N=CO,14.5 ± 0.6
CCC(C)(CC)OC=N>>C/C=C(\C)CC.N=CO,14.5 ± 0.6
CCC(C)(CC)OC=N>>C=C(C)CC.CNC=O,9.3 ± 0.6
COC(NO)SPO>>COC([S-])[NH+](O)PO,19.9 ± 0.6
COC(NO)SPO>>COC(NO)[SH+]P[O-],26.7 ± 0.6
COC(NO)SPO>>COPO.ONC=S,8.9 ± 0.6
COC(NO)SPO>>CO.O/N=C\SPO,7.1 ± 0.6
COC(NO)SPO>>COC(=N)SPO.O,-35.4 ± 0.6
C=NS/C(=C\C)C(Br)NC>>C=NSC(=C\C)/C=[NH+]/C.[Br-],2.9 ± 0.8
C=NS/C(=C\C)C(Br)NC>>C#N.CCC(=S)C(Br)NC,-5.6 ± 0.7
C=NS/C(=C\C)C(Br)NC>>C=C[C@@]1([C@H](Br)NC)SN1C,12.4 ± 0.7
C=NS/C(=C\C)C(Br)NC>>C/N=C/Br.C=N[SH+]/[C-]=C\C,87.6 ± 0.7
C/C(=C\F)N=N.CC(O)C(Cl)Cl>>C/C(=C\F)[N-][NH2+]C(Cl)(Cl)C(C)O,20.6 ± 0.8
C/C(=C\F)N=N.CC(O)C(Cl)Cl>>C/C(=N/N)[C@@H](F)O[C@H](C)C(Cl)Cl,-28.4 ± 0.8
C/C(=C\F)N=N.CC(O)C(Cl)Cl>>C/C(CF)=N/NCC(O)C(Cl)Cl,-24.4 ± 0.8